Calculated reactions, lowest barriers found (electronic energies, gas phase; reactants and products apart)

Reactions of NCOP1C[BH-]1[N+]1=C2N=NCC21
  NCOP1CBN2C3=NN1CC32   barrier 16.4 ± 2.2 kcal/mol   energy change -4.5 ± 2.2 kcal/mol  ([1,5] shift of a group)
Reactions of CO.NCCCCl
  COCCCN.Cl   barrier 54.3 ± 0.5 kcal/mol   energy change 2.8 ± 0.5 kcal/mol
  CNCCCCl.O   barrier 80.5 ± 0.5 kcal/mol   energy change -7.4 ± 0.5 kcal/mol
Reactions of N#CCCC1CON1
  C=O.N#CCCC=N   barrier 38.0 ± 2.1 kcal/mol   energy change -28.9 ± 0.6 kcal/mol  (retro-[2+2] cycloaddition)
  N#CCCC(=N)CO   barrier 88.2 ± 0.6 kcal/mol   energy change -51.8 ± 0.6 kcal/mol
Reactions of CC(=O)CC(Cl)NC(C)=O
  CC1=C[C@@H](Cl)N[C@@](C)(O)O1   barrier 44.1 ± 0.7 kcal/mol   energy change 13.7 ± 0.7 kcal/mol
  CC1=N[C@@H](Cl)C[C@](C)(O)O1   barrier 45.4 ± 0.7 kcal/mol   energy change 8.6 ± 0.7 kcal/mol
  C=C(O)NC(Cl)CC(C)=O   barrier 72.5 ± 0.7 kcal/mol   energy change 27.6 ± 0.7 kcal/mol  ([1,3] hydrogen shift)
  C=C(O)CC(Cl)NC(C)=O   barrier 73.8 ± 0.7 kcal/mol   energy change 12.2 ± 0.7 kcal/mol  ([1,3] hydrogen shift)
  CC(=O)NC(Cl)/C=C(/C)O   barrier 76.6 ± 0.7 kcal/mol   energy change 13.1 ± 0.7 kcal/mol  ([1,3] hydrogen shift)
  C.CC(=O)CC(Cl)N=C=O   barrier 89.0 ± 0.7 kcal/mol   energy change 20.3 ± 0.7 kcal/mol  (loss of methane)
  CC(=O)/N=C/Cl.CC(C)=O   barrier 110.5 ± 0.7 kcal/mol   energy change 32.8 ± 0.7 kcal/mol  (loss of acetone)
Reactions of [C-]#[N+]Cc1ccc(Cl)cc1
  N#CCc1ccc(Cl)cc1   barrier 37.6 ± 0.7 kcal/mol   energy change -23.7 ± 0.7 kcal/mol  ([1,2] shift of a group)
  Clc1ccc(C2C=N2)cc1   barrier 57.1 ± 0.7 kcal/mol   energy change 17.4 ± 0.7 kcal/mol
  Clc1ccc2c(c1)C=NC2   barrier 63.3 ± 0.7 kcal/mol   energy change -22.8 ± 0.7 kcal/mol
  C=C1C=CC(Cl)(C#N)C=C1   barrier 69.5 ± 0.7 kcal/mol   energy change 8.7 ± 0.7 kcal/mol  ([2,5] sigmatropic shift)
  Clc1ccc(C2=NC2)cc1   barrier 75.6 ± 0.7 kcal/mol   energy change 12.7 ± 0.7 kcal/mol
  C=C1C=CC(Cl)=CC1C#N   barrier 80.9 ± 2.1 kcal/mol   energy change 9.0 ± 0.7 kcal/mol  ([2,3] sigmatropic shift)
Reactions of CN/C(SC(C)S)=C(\C)S
  CC=S.CNC(=S)C(C)S   barrier 22.7 ± 0.7 kcal/mol   energy change 3.1 ± 0.7 kcal/mol
  CC=S.CN/C(S)=C(\C)S   barrier 41.9 ± 0.7 kcal/mol   energy change 22.8 ± 0.7 kcal/mol